Isomers, calculated energies in kcal/mol (gas phase, electronic energies; best shapes found; from a machine-learned potential)

COC1C(=O)C(CF)=C1C  0.0
CO/C=C(\C)C(=C=O)CF  0.8 ± 0.7
C=C1C(CF)=C(O)C1OC  14.8 ± 0.7
CO[C@H]1[C@@]2(C)/C(=C\F)[C@@]12O  45.9 ± 0.7

---

C=NC1(C)CCNC1=O  0.0
C=CC(C)(N=C)C(N)=O  13.5 ± 0.6
C=NC1(C)CCOC1=N  16.4 ± 0.6

---

N#C/C(C=C=CF)=C/C=O  0.0
N#CC(=C\C#CF)/C=C/O  14.5 ± 0.7
N#C/C(=C/C=O)CC#CF  16.4 ± 0.7
N#CC1=C[C@H](O)[C@H]1C#CF  30.6 ± 0.7

---

CC#CCOC=O  0.0
C=C=C(C)OC=O  2.5 ± 0.3
CC1=C(OC=O)C1  22.9 ± 0.3
CC1=C=COC1O  44.1 ± 0.3

---

CCOC(C)/N=C(/C)N  0.0
CCOC(C)NCC=N  19.0 ± 0.6
C/C=N\C(N)COCC  21.0 ± 0.6
CCO[C@H](C)N1C[C@@H]1N  30.3 ± 0.6

---

O=COCc1ccc(Cl)cc1  0.0
O=C1OCC2=CCC(Cl)=CC12  15.0 ± 0.8
C=C1C=CC(Cl)=CC1OC=O  29.9 ± 0.8
ClC1=C[C@H]2C3=C[C@@H]1O[C@@H]2OC3  66.0 ± 0.8